Easiest reactions found, calculated (gas phase, no zero-point energy; relative to separate molecules; products apart, ions in contact; closed-shell steps only)

reactant: CC(C)(C)[C@H]1C=C[C@@H](CF)C=C1
product: CC(C)(C)[C@@H]1[C@@H]2C=C(CF)C[C@@H]21
barrier: 64.3 ± 0.8 kcal/mol
reaction energy: 15.3 ± 0.8 kcal/mol

reactant: CC(C)(C)[C@H]1C=C[C@@H](CF)C=C1
product: CC(C)(C)C1=C[C@H]2[C@@H](C1)[C@H]2CF
barrier: 64.6 ± 0.9 kcal/mol
reaction energy: 9.5 ± 0.8 kcal/mol

reactant: CC(C)(C)[C@H]1C=C[C@@H](CF)C=C1
product: CC1(C)C[C@@H]2C[C@H]1C=C[C@@H]2CF
barrier: 109.1 ± 0.8 kcal/mol
reaction energy: -10.9 ± 0.8 kcal/mol

reactant: C=C[C@@H](N)[C@@H](CC)C(C)C
product: CC[C@@H](C(C)C)[C@@H]1N[C@H]1C
barrier: 77.1 ± 0.7 kcal/mol
reaction energy: 6.6 ± 0.7 kcal/mol

reactant: C=C[C@@H](N)[C@@H](CC)C(C)C
product: C=C.CCC(C=N)C(C)C
barrier: 77.6 ± 2.1 kcal/mol
reaction energy: 17.3 ± 0.7 kcal/mol

reactant: C=NCC(C)S
product: CC1CNCS1
barrier: 37.1 ± 0.4 kcal/mol
reaction energy: -14.2 ± 0.4 kcal/mol

reactant: C=NCC(C)S
product: C=NC.CC=S
barrier: 45.2 ± 0.4 kcal/mol
reaction energy: 24.4 ± 0.4 kcal/mol

reactant: C=NCC(C)S
product: CC1CN(C)S1
barrier: 55.7 ± 2.0 kcal/mol
reaction energy: 14.6 ± 0.4 kcal/mol

reactant: C=NCC(C)S
product: C=CS.C=NC
barrier: 60.4 ± 0.4 kcal/mol
reaction energy: 27.1 ± 0.4 kcal/mol

reactant: C=NCC(C)S
product: C=CCN=C.S
barrier: 68.7 ± 0.4 kcal/mol
reaction energy: 24.3 ± 0.4 kcal/mol

reactant: C=NCC(C)S
product: C=NC(S)CC
barrier: 86.6 ± 0.4 kcal/mol
reaction energy: 0.6 ± 0.4 kcal/mol

reactant: C=CCC1CS1.CN(O)C1CN1
product: C[C@@H](C[C@H]1CS1)N1C[C@@H]1N(C)O
barrier: 78.8 ± 0.9 kcal/mol
reaction energy: -24.3 ± 0.8 kcal/mol

reactant: CC(=O)OCS(C)=O.[CH2-][S+](C)C
product: CC(=O)O/C=S(\C)[O-].C[S+](C)C
barrier: 16.2 ± 0.8 kcal/mol
reaction energy: 5.3 ± 0.8 kcal/mol

reactant: C=NSNC(=C)F
product: N=C(F)CCN=S
barrier: 25.3 ± 0.5 kcal/mol
reaction energy: -2.0 ± 2.1 kcal/mol

reactant: C=NSNC(=C)F
product: C=[N+]([S-])CC(=N)F
barrier: 30.4 ± 0.6 kcal/mol
reaction energy: -3.9 ± 0.5 kcal/mol

reactant: C=NSNC(=C)F
product: C=NSCC(=N)F
barrier: 38.3 ± 0.5 kcal/mol
reaction energy: -15.6 ± 0.5 kcal/mol

reactant: C=NSNC(=C)F
product: C=NS/N=C(/C)F
barrier: 61.0 ± 0.5 kcal/mol
reaction energy: -14.1 ± 0.5 kcal/mol

reactant: C=NSNC(=C)F
product: C=C=NSN=C.F
barrier: 64.0 ± 0.5 kcal/mol
reaction energy: 17.0 ± 0.5 kcal/mol

reactant: CC/C=N/C(CS)=C(\C)N
product: C=C(/N=C/CC)C(C)=N.S
barrier: 36.1 ± 0.7 kcal/mol
reaction energy: 19.6 ± 0.7 kcal/mol

reactant: CC/C=N/C(CS)=C(\C)N
product: C=C(N)/C(CS)=N\CCC
barrier: 43.7 ± 0.7 kcal/mol
reaction energy: 5.2 ± 0.7 kcal/mol

reactant: CC/C=N/C(CS)=C(\C)N
product: CC/C=N/[C@@]1([C@@H](C)N)CS1
barrier: 53.2 ± 0.7 kcal/mol
reaction energy: 2.0 ± 0.7 kcal/mol

reactant: CC/C=N/C(CS)=C(\C)N
product: C/C(N)=C1/CSC=N1.CC
barrier: 92.8 ± 0.7 kcal/mol
reaction energy: -2.7 ± 0.7 kcal/mol

reactant: CC(=O)C(=O)CN(C)S
product: C=C(O)C(C)=O.C=NS
barrier: 61.4 ± 0.6 kcal/mol
reaction energy: 14.5 ± 0.6 kcal/mol

reactant: CC(=O)C(=O)CN(C)S
product: CC(=O)/C([O-])=C/N(C)[SH2+]
barrier: 67.7 ± 0.6 kcal/mol
reaction energy: 65.7 ± 0.7 kcal/mol

reactant: CC(=O)C(=O)CN(C)S
product: CC(=O)SN(C)CC=O
barrier: 71.6 ± 0.7 kcal/mol
reaction energy: -6.1 ± 0.6 kcal/mol